Isomers by computed energy, kcal/mol (gas phase, no zero-point energy; best shapes found; from a machine-learned potential)

isomer,energy
CC(=O)O/C=C/CS,0.0
CC(=O)C(C=O)CS,2.0 ± 0.6
C=C(O)O/C=C/CS,27.2 ± 0.6
CC(=O)/[O+]=C\CC[S-],47.0 ± 2.1

---

isomer,energy
BC(CCO)(C(=N)O)C(C)C,0.0
CCC1(C(C)C)[BH2-]O/C1=[NH+]/O,16.6 ± 0.8
CC(C)[C@@]12[BH2-][OH+][C@]1(NO)CC2,39.0 ± 0.8
B[C@@]1(C(C)C)CC[C@]1(O)NO,42.4 ± 0.8

---

isomer,energy
O=C1O[C@@H]2N[C@]12O,0.0
O=C=C(O)/C=[NH+]/[O-],36.3 ± 0.5
O=C=C(O)C1NO1,41.0 ± 0.5
O=C1C(O)=C[NH+]1[O-],48.6 ± 0.5
O=CNOC#CO,61.4 ± 0.5

---

isomer,energy
CC1=NCN=C1,0.0
CC(C#N)C=N,4.1 ± 0.4
[C-]#[N+]C(C)C=N,25.5 ± 0.4
CC1(C=N)C=N1,42.3 ± 0.4

---

isomer,energy
N#CCc1cccc(/C=C\CN)c1,0.0
N#CCC1=CC=C[C@@H]2C=CCN[C@@H]12,19.6 ± 0.9
N#CCC1=CC=CC2(C=CCN2)C1,21.0 ± 0.9

---

isomer,energy
CC1CCSC(=S)C1,0.0
CC1C=C(S)SCC1,5.5 ± 0.6
C=CC(C)CC(=S)S,19.6 ± 0.6
C[C@@H]1C[C@@]2(S)SC[C@@H]12,27.2 ± 0.6
CC(CC=S)CC=S,27.3 ± 0.6
C=C(S)SC/C=C/C,28.1 ± 0.6
CC(C=C=S)CCS,28.3 ± 0.6

---

isomer,energy
CC1(F)OC(=S)CS1,0.0
CC(=O)SCC(F)=S,3.5 ± 0.6
CC1(F)OC(S)=CS1,8.7 ± 0.6
C=C(F)SCC(O)=S,17.1 ± 0.6

---

isomer,energy
C=C(OC)O[SiH](C)C,0.0
C=C(OC)OC[SiH2]C,49.8 ± 0.6
CO/C(C)=[O+]/C[SiH-]C,98.8 ± 0.6

---

isomer,energy
NCC#COC1SCS1,0.0
[CH2-][S+]1SC1OC#CCN,32.9 ± 0.6
[C-]1=C(OC2SCS2)[NH2+]C1,42.5 ± 0.6

---

isomer,energy
C=C(C#CC)C(N)=O,0.0
C=C(C#CC)C(=N)O,11.7 ± 0.6
CC#CC1(C)NC1=O,35.5 ± 0.6
CC1=C2CC2=C(N)O1,55.5 ± 0.6